Computed activation energies (gas phase, no zero-point energy; closed-shell steps only)

CO/[N:1]=[C:2](\C[S:3][SH:4])OC=O>>CO[NH:1][C:2]1(OC=O)C[S:3]1=[S:4]
broken S4–H5; formed N1–H5, C2–S3
barrier 32.8 ± 0.7 kcal/mol

CO/[N:1]=C(\CSS)[O:2][CH:3]=O>>CO[N:1](C(CSS)=[O:2])[CH:3]=O
broken O2–C3; formed N1–C3
barrier 33.0 ± 0.7 kcal/mol

CO/N=[C:1](\[CH2:2]SS)[O:3]C=[O:4]>>C(=[O:3])[OH:4].CON=[C:1]=[CH:2]SS
broken C1–O3, C2–H5; formed O4–H5
barrier 61.1 ± 0.7 kcal/mol

CO/N=C(/OC=O)[CH2:1][S:2][SH:3]>>CO/N=C(/OC=O)[CH:1]=[S:2].[SH2:3]
broken C1–H4, S2–S3; formed S3–H4
barrier 68.3 ± 0.7 kcal/mol

[SiH3]CC(CCl)(CC[CH:2]=[CH2:1])[NH2:3]>>[SiH3]CC1(CCl)CC[CH2:2][CH2:1][NH:3]1
broken N3–H4; formed C1–N3, C2–H4
barrier 67.4 ± 0.7 kcal/mol

C=CCC[C:1](CCl)([NH2:2])[CH2:3][SiH3]>>C=CCC[C:1](CCl)=[NH:2].[SiH3][CH3:3]
broken C1–C3, N2–H4; formed C3–H4
barrier 100.2 ± 0.7 kcal/mol

C=CCC[C:1](C[SiH3])([NH2:2])[CH2:3]Cl>>C=CCC[C:1](C[SiH3])=[NH:2].Cl[CH3:3]
broken C1–C3, N2–H4; formed C3–H4
barrier 101.4 ± 0.7 kcal/mol

C=CC[CH2:1][C:2](C[SiH3])(CCl)[NH2:3]>>C=CC[CH3:1].[SiH3]C[C:2](CCl)=[NH:3]
broken C1–C2, N3–H4; formed C1–H4
barrier 104.2 ± 0.7 kcal/mol

CC/C(=C(\CC)[CH2:2][Cl:3])[CH3:1]>>CCC(C(CC)=[CH2:2])=[CH2:1].[ClH:3]
broken C1–H4, C2–Cl3; formed Cl3–H4
barrier 42.1 ± 0.6 kcal/mol

CC/C(=C(/C)[CH2:1]C)[CH2:2][Cl:3]>>CCC(/C(C)=[CH:1]/C)=[CH2:2].[ClH:3]
broken C1–H4, C2–Cl3; formed Cl3–H4
barrier 48.4 ± 0.6 kcal/mol

CC/[C:1]([CH3:2])=[C:3](\CC)CCl>>CC[C@H:1]1[CH2:2][C@:3]1(CC)CCl
broken C2–H4; formed C1–H4, C2–C3
barrier 75.9 ± 2.1 kcal/mol